Lowest calculated barriers found (gas phase, no zero-point energy; relative to separate molecules; products apart, ions in contact; closed-shell steps only)

C=C=C=C(CC)C1CC1
- CCC1=CCCCC#C1: Ea = 209 ± 9 kJ/mol; ΔE = -47 ± 2 kJ/mol  ([1,5] shift of a group)
- C=C=C=C(CC)CC=C: Ea = 246 ± 9 kJ/mol; ΔE = -21 ± 2 kJ/mol
- CC#C/C(=C\C)C1CC1: Ea = 250 ± 2 kJ/mol; ΔE = -56 ± 2 kJ/mol  ([1,5] hydrogen shift)
- C1=CC1.C=CC#CCC: Ea = 287 ± 2 kJ/mol; ΔE = 186 ± 2 kJ/mol
- CC#CC1(C2CC2)CC1: Ea = 316 ± 2 kJ/mol; ΔE = -6 ± 2 kJ/mol


CC[C@H](C)C(=C=O)[C@H](C)CC
- C/C=C(\C=O)C(C)CC.C=C: Ea = 273 ± 2 kJ/mol; ΔE = 100 ± 2 kJ/mol  (loss of ethylene)


CO/C(C=O)=C\OCO
- C=O.COC(C=O)C=O: Ea = 191 ± 2 kJ/mol; ΔE = 78 ± 2 kJ/mol  (loss of formaldehyde)
- C=O.CO/C(C=O)=C\O: Ea = 236 ± 2 kJ/mol; ΔE = 66 ± 2 kJ/mol  (loss of formaldehyde)


N=C1C2=C1C(Cl)CC2
- N#CC1=CC(Cl)CC1: Ea = 171 ± 2 kJ/mol; ΔE = -299 ± 2 kJ/mol
- Cl.N=C1C2=CCC=C12: Ea = 206 ± 2 kJ/mol; ΔE = 118 ± 2 kJ/mol  (loss of hydrogen chloride)
- Cl.N=C1C2=C1CC=C2: Ea = 231 ± 3 kJ/mol; ΔE = 66 ± 2 kJ/mol  (loss of hydrogen chloride)
- NC1=C2C1=CCC2Cl: Ea = 326 ± 2 kJ/mol; ΔE = 66 ± 2 kJ/mol  ([1,5] hydrogen shift)
- NC1=C2CCC(Cl)=C12: Ea = 333 ± 3 kJ/mol; ΔE = 57 ± 2 kJ/mol  ([1,5] hydrogen shift)


SC1=CCC=N1
- SC1=NCC=C1: Ea = 110 ± 2 kJ/mol; ΔE = -18 ± 2 kJ/mol  ([1,5] hydrogen shift)
- SC1=NC=CC1: Ea = 126 ± 2 kJ/mol; ΔE = -11 ± 2 kJ/mol  ([1,5] hydrogen shift)
- [S-]C1=CCC=[NH+]1: Ea = 148 ± 2 kJ/mol; ΔE = 64 ± 2 kJ/mol  ([1,3] hydrogen shift)
- S=C1CCC=N1: Ea = 243 ± 2 kJ/mol; ΔE = -16 ± 2 kJ/mol  ([1,3] hydrogen shift)


C=CC(=S)C=C.CN(O)C(P)Br
- C=C/C(S)=C/CON(C)C(P)Br: Ea = 101 ± 4 kJ/mol; ΔE = -43 ± 4 kJ/mol  (addition)
- C=CC(C=C)SPC(Br)N(C)O: Ea = 139 ± 4 kJ/mol; ΔE = -134 ± 4 kJ/mol  (addition)


CC1(Cl)C=C1N
- CC1=CC1=[NH2+].[Cl-]: Ea = 51 ± 2 kJ/mol; ΔE = 18 ± 2 kJ/mol  (dissociation)
- C/C(Cl)=C\[C]N: Ea = 115 ± 2 kJ/mol; ΔE = 15 ± 2 kJ/mol  (ring opening)


O=C=C1C(S)C1(F)F
- O=C=CC(F)(F)C=S: Ea = 141 ± 2 kJ/mol; ΔE = -93 ± 2 kJ/mol
- OC#CC(F)(F)C=S: Ea = 164 ± 2 kJ/mol; ΔE = 53 ± 2 kJ/mol
- O=C=C=C(F)C(F)S: Ea = 197 ± 2 kJ/mol; ΔE = -31 ± 2 kJ/mol
- O=C=C=CC(F)(F)S: Ea = 214 ± 2 kJ/mol; ΔE = -24 ± 2 kJ/mol
- O=C(S)C1=CC1(F)F: Ea = 230 ± 2 kJ/mol; ΔE = -10 ± 2 kJ/mol  ([1,3] shift of a group)
- O=C(F)C1=C(F)C1S: Ea = 245 ± 2 kJ/mol; ΔE = 18 ± 2 kJ/mol  ([1,3] shift of a group)